Calculated reactions, lowest barriers found (electronic energies, gas phase; products apart; closed-shell steps only; from a machine-learned potential)

reaction, barrier, reaction energy (eV)
C[C@@]1(N)ONC[C@H]1CO>>CC(=N)C(CO)CNO,2.22 ± 0.03,0.33 ± 0.03
C[C@@]1(N)ONC[C@H]1CO>>C=C(N)C(CO)CNO,2.44 ± 0.03,0.43 ± 0.03
C[C@@]1(N)ONC[C@H]1CO>>CC1=C(CO)CNO1.N,3.03 ± 0.03,0.77 ± 0.03
CC(=O)COC=O>>C=C1COC(O)O1,2.58 ± 0.01,0.71 ± 0.01
CC(=O)COC=O>>C/C(O)=C\OC=O,2.97 ± 0.01,0.51 ± 0.01
CC(=O)COC=O>>C=C(O)COC=O,3.06 ± 0.01,0.40 ± 0.01
CC(=O)COC=O>>C=C(C)O.O=C=O,3.20 ± 0.01,-0.49 ± 0.01
CC(=O)COC=O>>CC1COC(=O)O1,3.31 ± 0.01,-0.50 ± 0.01
CC(=O)COC=O>>CC(C)=O.O=C=O,3.73 ± 0.01,-0.96 ± 0.01
N#CCC(Cl)C=C(O)O>>Cl.N#CC/C=C/C(=O)O,0.49 ± 0.03,-0.29 ± 0.03
N#CCC(Cl)C=C(O)O>>N#CCC(Cl)CC(=O)O,1.97 ± 0.03,-1.03 ± 0.03
N#CCC(Cl)C=C(O)O>>N#CCC(Cl)C=C=O.O,2.13 ± 0.03,0.64 ± 0.03
N#CCC(Cl)C=C(O)O>>C=C=NC(O)(O)/C=C/Cl,2.25 ± 0.03,1.37 ± 0.03
C/C(F)=C/P[C@@]1(C)C=C[C@@H]1Br>>CC1=C[C@@H]([C@](C)(F)C=P)[C@@H]1Br,1.81 ± 0.03,-0.06 ± 0.03
C/C(F)=C/P[C@@]1(C)C=C[C@@H]1Br>>C/C(F)=C/P/C(C)=C\C=C/Br,1.86 ± 0.03,-0.40 ± 0.03
C/C(F)=C/P[C@@]1(C)C=C[C@@H]1Br>>C/C(F)=C/P1[C@H]2C[C@H](Br)[C@]21C,2.45 ± 0.09,-0.24 ± 0.03
CNNC(C#CF)C(=S)OC>>CN=N.COC(=S)C=C=CF,1.46 ± 0.03,-0.28 ± 0.03
CNNC(C#CF)C(=S)OC>>CO[C@@]1(S)[C@H](C#CF)NN1C,1.55 ± 0.04,0.59 ± 0.03
CNNC(C#CF)C(=S)OC>>CNNc1cc(F)sc1OC,1.62 ± 0.03,-2.10 ± 0.03
CNNC(C#CF)C(=S)OC>>C=N.COC(=S)C(N)C#CF,3.16 ± 0.03,-0.30 ± 0.03
CNNC(C#CF)C(=S)OC>>C#CF.CN[NH+]=C=C([S-])OC,3.22 ± 0.03,1.80 ± 0.03
CNNC(C#CF)C(=S)OC>>C#CF.CN/N=C/C(=S)OC,3.40 ± 0.03,0.29 ± 0.03
CC/C=C(/C)CC#N>>C.C=C/C(C)=C/C#N,3.42 ± 0.02,0.60 ± 0.02
CC/C=C(/C)CC#N>>CC1=CC(C)C(=N)C1,3.97 ± 0.03,-0.12 ± 0.02
C=C(N)/C(C)=C(\CCC)OC>>C=C.C=C(N)C(C)C(=C)OC,2.56 ± 0.03,1.00 ± 0.03
C=C(N)/C(C)=C(\CCC)OC>>CCC[C@@H](OC)[C@@]1(C)CC1=N,3.32 ± 0.04,0.76 ± 0.03
O=CCC1(S)CC1=O>>C=C(O)C(=S)CC=O,0.67 ± 0.02,-1.01 ± 0.02
O=CCC1(S)CC1=O>>C=C(S)CC=O.[C-]#[O+],1.31 ± 0.02,-0.87 ± 0.02
O=CCC1(S)CC1=O>>C=C(O)/C(S)=C/C=O,1.36 ± 0.02,-0.93 ± 0.02
O=CCC1(S)CC1=O>>C=CO.O=C1CC1=S,2.06 ± 0.02,1.83 ± 0.03